Ring opening, calculated reaction energy and barrier (gas phase, no zero-point energy; machine-learned potential)

(reaction energy, barrier; kJ/mol)
- O=C[C@]12C=NN[C@H]1C2 → [O-]/C=C1\C=N[NH+]=CC1: 3 ± 2, 30 ± 2
- O=C1[SiH2]C[C@H]2N[C@H]12 → [O-]C1=C[NH+]=CC[SiH2]1: -171 ± 2, 76 ± 2
- CC1=C(CN=O)CO1 → C=C(CN=O)C(C)=O: -106 ± 2, 118 ± 2
- NC1COC(=S)S1 → [NH2+]=CCOC(=S)[S-]: 150 ± 2, 153 ± 2
- C[C@]1(O)C=N[C@H]1Cl → C/C(O)=C/N=C/Cl: -65 ± 2, 154 ± 2
- C/C=C\C(C)=C1NCN1 → C=[NH+]/C([NH-])=C(C)/C=C\C: 129 ± 9, 192 ± 3